Computed reactions and barriers (gas phase, no zero-point energy; products apart, ions in contact; ±0.03 eV)

CCC[C@:1]1(N)C[C@@H:2]([Cl:3])[NH:4]1>>CCC[C:1](=[NH2+])C[CH:2]=[NH:4].[Cl-:3]
broken C1-N4, C2-Cl3
ΔE = -0.12 eV; barrier 0.84 eV

CCC[C@]1(N)C[C@@H:1]([Cl:2])[NH:3]1>>CCCC1(N)C[CH:1]=[N:3]1.[ClH:2]
broken C1-Cl2, N3-H4; formed Cl2-H4
ΔE = 0.76 eV; barrier 1.12 eV

* * *

N#C[C:1]12C[SiH2]N=[C:4]1[O:3][CH2:2]2>>N#C[C:1](C[SiH2]N=[C:4]=[O:3])=[CH2:2]
broken C1-C4, C2-O3
ΔE = -1.79 eV; barrier 1.27 eV